Calculated start, saddle point and product (electronic energies, gas phase; ±0.5 kcal/mol)

C=C1OC1C(=O)ON → NOC(=O)C1CC1=O ([1,3] shift of a group)

Reactant (Å):
C 1.696 2.014 -0.827
C 0.561 1.572 -0.329
O -0.321 1.838 0.660
C -0.580 0.702 -0.236
C -0.437 -0.634 0.420
O 0.284 -0.892 1.344
O -1.230 -1.515 -0.208
N -1.058 -2.869 0.262
H 2.138 1.506 -1.667
H 2.187 2.870 -0.394
H -1.426 0.828 -0.897
H -0.431 -2.771 1.061
H -1.974 -3.082 0.644

Transition state (Å), 29.7 kcal/mol above it:
C 1.577 2.023 -0.397
C 0.274 1.750 -0.115
O -0.612 2.412 0.551
C -0.540 0.619 -0.453
C -0.285 -0.726 0.086
O 0.702 -1.062 0.695
O -1.297 -1.548 -0.233
N -1.043 -2.917 0.128
H 2.201 1.230 -0.776
H 2.005 2.980 -0.140
H -1.470 0.813 -0.966
H -0.244 -2.864 0.764
H -1.858 -3.142 0.690

Product (Å), at -13.6 kcal/mol:
C 1.065 1.673 -0.326
C -0.099 1.832 0.523
O -0.665 2.386 1.413
C -0.189 0.751 -0.506
C -0.047 -0.639 -0.027
O 0.819 -1.031 0.718
O -1.024 -1.413 -0.525
N -0.939 -2.791 -0.101
H 1.923 1.176 0.107
H 1.257 2.397 -1.105
H -0.835 0.912 -1.357
H -0.116 -2.809 0.502
H -1.740 -2.876 0.517

Bond lengths, start to saddle to product (Å; atoms in order): O3–C4 1.47, 2.06, 2.56; C1–C4 2.69, 2.54, 1.57


CO/C(C)=C(/C)OC1CC1 → C=CCC(C)(OC)C(C)=O

Reactant (Å):
C -1.291 -0.577 2.173
O -0.045 0.002 1.808
C 0.618 -0.727 0.838
C 1.849 -1.389 1.361
C 0.178 -0.744 -0.429
C 0.733 -1.561 -1.548
O -0.928 -0.024 -0.841
C -0.941 1.345 -0.524
C -1.297 2.252 -1.649
C 0.119 2.210 -1.118
H -1.705 0.045 2.962
H -1.976 -0.604 1.325
H -1.147 -1.591 2.551
H 1.592 -2.104 2.145
H 2.410 -1.903 0.587
H 2.495 -0.634 1.809
H -0.083 -2.107 -2.022
H 1.476 -2.277 -1.214
H 1.176 -0.917 -2.309
H -1.290 1.579 0.472
H -1.473 1.778 -2.602
H -1.905 3.118 -1.437
H 0.858 1.717 -1.732
H 0.483 3.042 -0.535

Transition state (Å), 52.2 kcal/mol above it:
C -1.210 -0.481 2.259
O -0.083 0.221 1.751
C 0.543 -0.403 0.679
C 1.934 -0.841 1.013
C -0.187 -0.842 -0.406
C 0.351 -1.770 -1.450
O -1.315 -0.225 -0.712
C -0.985 1.399 -0.635
C -1.188 2.127 -1.823
C 0.451 1.526 -0.491
H -1.508 0.038 3.166
H -2.030 -0.485 1.542
H -0.942 -1.512 2.502
H 1.924 -1.656 1.739
H 2.484 -1.161 0.131
H 2.466 -0.008 1.468
H -0.469 -2.372 -1.836
H 1.124 -2.431 -1.068
H 0.753 -1.198 -2.291
H -1.559 1.723 0.223
H -0.604 1.889 -2.699
H -1.960 2.876 -1.911
H 1.065 1.351 -1.363
H 0.857 2.163 0.282

Product (Å), at -29.2 kcal/mol:
C -0.799 -0.632 2.592
O -0.423 0.358 1.651
C 0.240 -0.099 0.493
C 1.472 -0.938 0.828
C -0.722 -0.881 -0.419
C -0.145 -1.499 -1.670
O -1.895 -0.993 -0.149
C -0.493 1.982 -0.743
C -0.609 2.395 -2.004
C 0.668 1.188 -0.234
H -1.428 -0.130 3.320
H -1.369 -1.435 2.129
H 0.074 -1.043 3.104
H 1.205 -1.892 1.279
H 2.054 -1.140 -0.070
H 2.097 -0.384 1.527
H -0.959 -1.755 -2.341
H 0.400 -2.406 -1.407
H 0.553 -0.826 -2.167
H -1.274 2.200 -0.026
H 0.157 2.182 -2.740
H -1.467 2.962 -2.334
H 1.346 0.948 -1.053
H 1.228 1.767 0.504

Bond lengths, start to saddle to product (Å; atoms in order): O7–C8 1.41, 1.66, 3.34; C9–C10 1.51, 2.20, 2.49; C3–C10 3.56, 2.26, 1.54